Lowest calculated barriers found (gas phase, electronic energies; products apart; closed-shell steps only; machine-learned potential)

{
 "reactant": "CP(C)(=O)/C=C/CCl",
 "reactions_kj_mol": [
  {
   "product": "C=P(C)(O)/C=C/CCl",
   "barrier": 249,
   "reaction_energy": 157,
   "error": 2,
   "type": "[1,3] hydrogen shift"
  },
  {
   "product": "CP(C)(O)=C=CCCl",
   "barrier": 253,
   "reaction_energy": 191,
   "error": 2,
   "type": "[1,3] hydrogen shift"
  },
  {
   "product": "CP(C)(O)=C/C=C\\Cl",
   "barrier": 259,
   "reaction_energy": 119,
   "error": 2,
   "type": "[1,5] hydrogen shift"
  },
  {
   "product": "C#CCCl.CP(C)O",
   "barrier": 310,
   "reaction_energy": 243,
   "error": 2
  },
  {
   "product": "C=C=CP(C)(C)=O.Cl",
   "barrier": 326,
   "reaction_energy": 120,
   "error": 2,
   "type": "loss of hydrogen chloride"
  },
  {
   "product": "CP1(=O)CC1CCCl",
   "barrier": 348,
   "reaction_energy": 72,
   "error": 9
  }
 ]
}